Easiest reactions found, calculated (gas phase, no zero-point energy; reactants and products apart; closed-shell steps only; from a machine-learned potential, ±0.6 kcal/mol)

# C1O[C@H]1[C@@H]1CO1.NN

| product | barrier (kcal/mol) | reaction energy (kcal/mol) | kind |
|---|---|---|---|
| NNC[C@H](O)[C@H]1CO1 | 47.3 | -35.6 |  |

# CCC(=C=CO)CF

| product | barrier (kcal/mol) | reaction energy (kcal/mol) | kind |
|---|---|---|---|
| CC/C(=C\C=O)CF | 48.4 | -23.2 | [1,3] hydrogen shift |
| CC/C(=C/C=O)CF | 49.7 | -23.3 | [1,3] hydrogen shift |
| C=C.OCC#CCF | 60.8 | 32.4 | loss of ethylene |
| C=C(C#CO)CC.F | 71.8 | 17.2 | loss of hydrogen fluoride |
| C#C/C(=C/F)CC.O | 73.6 | 11.1 | loss of water |
| C#C/C(=C/C)CF.O | 75.7 | 13.2 | loss of water |
| C#C/C(=C\F)CC.O | 76.6 | 11.6 | loss of water |
| CC.O=CC#CCF | 85.5 | 19.4 | loss of ethane |
| CCC#CC=O.CF | 85.7 | 16.6 | loss of fluoromethane |

# CCC1CO1.NN

| product | barrier (kcal/mol) | reaction energy (kcal/mol) | kind |
|---|---|---|---|
| CCC(CO)NN | 49.4 | -32.3 |  |

# CC(=O)N[C@H]1O[C@H]1F

| product | barrier (kcal/mol) | reaction energy (kcal/mol) | kind |
|---|---|---|---|
| CC(=O)/N=C/C(O)F | 28.0 | -6.7 |  |
| C/C(O)=N\[C@H]1O[C@H]1F | 46.6 | 12.6 | [1,3] hydrogen shift |
| CC(=O)OC(F)C=N | 56.5 | -9.6 |  |
| C=C(O)N[C@H]1O[C@H]1F | 68.5 | 23.1 | [1,3] hydrogen shift |